Lowest calculated barriers found (gas phase, no zero-point energy; relative to the pair in contact; products in contact; closed-shell steps only; machine-learned potential)

reaction, barrier, reaction energy (kcal/mol)
COC(C)=O.[Br-]>>CBr.CC(=O)[O-],65.8 ± 0.4,16.8 ± 0.5
COC(C)=O.[Br-]>>CBr.CO[C-]=O,108.6 ± 2.0,71.9 ± 0.5
COC(=O)Cc1cccs1.C[O-]>>CO.COC(=O)Cc1cc[c-]s1,0.5 ± 0.8,-3.5 ± 0.8
COC(=O)Cc1cccs1.C[O-]>>CO.COC(=O)Cc1c[c-]cs1,6.0 ± 0.8,4.2 ± 0.8
COC(=O)Cc1cccs1.C[O-]>>COC.O=C([O-])Cc1cccs1,11.1 ± 0.8,-34.7 ± 0.8